Calculated relative energies of isomers, kcal/mol (gas phase, no zero-point energy; best shapes found; ±0.6 kcal/mol)

| isomer | energy |
|---|---|
| BC(C)c1cccs1 | 0 |
| BC/C=C1\CC=CS1 | 17 |
| [BH3-]C/C=C1\C=CC=[S+]1 | 23 |

| isomer | energy |
|---|---|
| C/C=C(/C)CN(C)SC | 0 |
| C=C(CC)CN(C)SC | 1 |
| C=CC(C)CN(C)SC | 4 |
| CSN(C)CC1(C)CC1 | 7 |